Computed reactant, transition state and product (gas phase, electronic energies; from a machine-learned potential, ±0.6 kcal/mol)

C#CCCCBr → C=C=C.C=CBr

Start (Å)
C 0.0 -1.0 0.6
C 0.1 0.5 0.9
C -0.6 1.4 -0.2
Br -2.6 1.0 -0.2
C 0.7 -1.3 -0.7
C 1.2 -1.5 -1.7
H -1.0 -1.3 0.6
H 0.6 -1.5 1.4
H -0.4 0.7 1.9
H 1.1 0.9 0.9
H -0.6 2.4 0.1
H -0.3 1.2 -1.2
H 1.6 -1.7 -2.7

Saddle point (Å), 61 kcal/mol above the start
C 0.4 -1.2 0.9
C -0.2 0.7 0.9
C -0.6 1.3 -0.3
Br -2.4 1.2 -0.8
C 0.7 -1.4 -0.5
C 0.6 -0.8 -1.6
H -0.4 -1.7 1.3
H 1.2 -1.1 1.6
H -1.0 0.5 1.7
H 0.7 1.1 1.4
H -0.1 2.1 -0.7
H 0.1 0.3 -1.3
H 0.8 -1.0 -2.6

Product (Å), 26 kcal/mol from the start
C 0.4 -2.2 1.1
C 0.1 1.8 0.7
C -0.5 2.5 -0.2
Br -2.1 2.0 -1.1
C 0.2 -1.8 -0.2
C 0.0 -1.4 -1.4
H -0.3 -2.8 1.6
H 1.4 -2.0 1.6
H -0.3 0.8 0.9
H 1.0 2.1 1.2
H -0.1 3.5 -0.5
H -0.5 -0.5 -1.6
H 0.3 -2.0 -2.2

Changing bonds at start, saddle and product (Å; atoms numbered as listed): C1–C2 1.53, 1.96, 4.02; C3–H12 1.09, 1.60, 3.34; C6–H12 3.10, 1.20, 1.08


CC(NP(C)O)SN(C)C=O → C/N=C/O.CC(=S)NP(C)O

Start (Å)
C -1.2 1.4 2.3
C -0.9 0.4 1.2
N -0.2 1.0 0.0
P -0.8 0.9 -1.5
C 0.3 2.1 -2.3
O -0.1 -0.4 -2.2
S 0.0 -0.9 2.0
N 0.5 -1.9 0.7
C 1.9 -1.8 0.3
C -0.4 -2.5 -0.1
O -1.6 -2.5 0.1
H -0.3 1.9 2.6
H -1.8 2.2 1.9
H -1.7 1.0 3.1
H -1.8 -0.0 0.8
H 0.7 1.3 0.2
H 0.1 3.1 -1.8
H 0.1 2.2 -3.3
H 1.3 1.9 -2.1
H -0.8 -1.1 -2.3
H 2.2 -0.8 -0.1
H 2.6 -2.0 1.1
H 2.1 -2.6 -0.5
H 0.1 -3.1 -0.8

Saddle point (Å), 50 kcal/mol above the start
C -1.6 1.1 2.0
C -0.5 0.6 1.2
N -0.0 1.4 0.1
P -0.8 1.4 -1.4
C 0.2 2.6 -2.2
O -0.2 0.1 -2.2
S 0.7 -0.4 1.9
N 0.7 -2.1 0.8
C 2.0 -2.6 0.6
C -0.2 -2.2 -0.0
O -1.4 -1.7 0.1
H -1.4 2.0 2.5
H -2.5 1.3 1.3
H -2.0 0.3 2.7
H -1.1 -0.7 0.6
H 1.0 1.6 0.1
H -0.0 3.6 -1.8
H -0.1 2.7 -3.3
H 1.2 2.4 -2.1
H -0.9 -0.6 -2.3
H 2.7 -1.8 0.1
H 2.5 -2.9 1.5
H 2.0 -3.4 -0.1
H -0.1 -2.9 -0.9

Product (Å), 1 kcal/mol from the start
C -1.7 1.2 1.8
C -0.2 1.4 1.5
N 0.1 2.1 0.4
P -0.9 2.1 -1.1
C -0.2 3.6 -1.8
O -0.0 1.1 -2.0
S 1.0 0.9 2.5
N 1.1 -3.2 0.4
C 1.3 -4.6 0.1
C 0.4 -2.5 -0.4
O 0.1 -1.2 -0.2
H -2.3 2.1 1.7
H -2.1 0.5 1.0
H -1.8 0.7 2.8
H 0.6 -0.9 0.6
H 1.1 2.3 0.3
H -0.5 4.5 -1.3
H -0.5 3.7 -2.9
H 0.9 3.6 -1.8
H -0.1 0.2 -1.6
H 2.3 -4.8 0.0
H 0.9 -5.2 1.0
H 0.8 -4.9 -0.8
H -0.1 -2.9 -1.2

Changing bonds at start, saddle and product (Å; atoms numbered as listed): C2–H15 1.09, 1.48, 2.63; S7–N8 1.69, 1.97, 4.59; O11–H15 2.58, 1.15, 0.97